[1,3] hydrogen shift, calculated (electronic energies, gas phase; closed-shell steps only; from a machine-learned potential, ±2 kJ/mol)

(reaction energy, barrier; kJ/mol)
- C[C@@H]1C[C@@](S)(CBr)N1 → C[C@@H]1C[C@@]([S-])(CBr)[NH2+]1: +37, 122
- N=CC(=O)C(O)=S → N=CC(=O)C(=O)S: -3, 144
- CS(=O)CC(N)=S → CS(=O)/C=C(\N)S: +69, 230
- C[Si](C)(C)CC(N)=S → C[Si](C)(C)/C=C(/N)S: +71, 231
- COCC(=O)CCCl → COC/C(O)=C/CCl: +30, 290
- O=CC1CCC(=O)C1 → O=CC1CC=C(O)C1: +46, 317